Lowest calculated barriers found (gas phase, no zero-point energy; relative to separate molecules; products apart, ions in contact; closed-shell steps only; from a machine-learned potential)

product, barrier, reaction energy (kcal/mol)

From NC1CC(=C=O)C=NN1
[NH3+]C1CC(=C=O)C=N[N-]1	55.7 ± 0.6	52.9 ± 0.6  ([1,3] hydrogen shift)
N=CCC(=C=O)CN=N	66.5 ± 0.7	26.2 ± 0.6
N=CCC(=C=O)/C=N\N	67.2 ± 0.7	20.8 ± 0.6
N.O=C=C1C=NN=CC1	73.0 ± 0.7	21.5 ± 0.6  (loss of ammonia)
NC1CC(C=O)=CN=N1	73.9 ± 0.7	7.3 ± 0.6  ([1,5] hydrogen shift)
CC(=C=O)/C=N\NC=N	86.2 ± 0.6	14.1 ± 0.6
From C=C[C@H](O)C#C[C@@H](N)C=O
C=CC(O)C1=C=C(N)CO1	55.5 ± 0.7	8.3 ± 0.7
C=CC(O)c1cc(N)co1	55.5 ± 0.7	-35.5 ± 0.7
C=C[C@@]1(O)C=C1[C@@H](N)C=O	62.5 ± 0.7	9.4 ± 0.7
C#CC(N)C=O.C=CC=O	74.6 ± 0.7	12.1 ± 0.7
O=C[C@H]1C#C[C@@H](O)CCN1	99.7 ± 0.7	7.1 ± 0.7
From CC(=O)N=S.N=c1[c-][nH+]c(Br)no1
CC(=O)N[S-].N=c1c#[n+]c(Br)no1	11.6 ± 2.2	-16.7 ± 2.2  (hydrogen transfer between molecules)
From NC1C/C1=C\OC(=O)F
N/C=C(\C=O)CC(=O)F	36.8 ± 0.7	-42.0 ± 0.6
C#CC(N)COC(=O)F	71.7 ± 0.6	-6.0 ± 0.6
NC1C=C1C=O.O=CF	79.0 ± 0.6	32.6 ± 0.6
O=C(F)OC[C@]12C[C@@H]1N2	82.0 ± 0.6	14.6 ± 0.6
From CCC(=N)NO.NCC[SiH3]
CCC(N)NO[SiH2]CCN	44.3 ± 0.8	-41.3 ± 0.7
From C/N=C(\CCl)NC
[CH2-]/[NH+]=C(/CCl)NC	47.0 ± 0.5	42.0 ± 0.5  ([1,4] hydrogen shift)
C=NC(=C)NC.Cl	61.0 ± 0.5	21.5 ± 0.5  (loss of hydrogen chloride)
C[N-]/C(=C\Cl)[NH2+]C	69.0 ± 0.5	49.1 ± 0.5  ([1,3] hydrogen shift)
CCl.CN=C=NC	91.0 ± 0.5	22.3 ± 0.5  (loss of chloromethane)